Calculated reactions (gas phase, no zero-point energy; relative to separate molecules; closed-shell steps only)

CC(P)/C(=N/[CH2:2][F:3])[OH:1]>>CC(P)C(N=[CH2:2])=[O:1].[FH:3]
broken O1–H4, C2–F3; formed F3–H4
activation energy 84 ± 2 kJ/mol

C[CH:1](P)/C(O)=[N:2]/CF>>C/[C:1](P)=C(\O)[NH:2]CF
broken C1–H3; formed N2–H3
activation energy 280 ± 2 kJ/mol

CC([PH2:1])/[C:2](=N/CF)[OH:3]>>CC1[PH:1]/[C:2]1=N\CF.[OH2:3]
broken P1–H4, C2–O3; formed P1–C2, O3–H4
activation energy 288 ± 2 kJ/mol

C[CH:1](P)/[C:2](=N/CF)[OH:3]>>C[C:1](P)=[C:2]=NCF.[OH2:3]
broken C1–H4, C2–O3; formed O3–H4
activation energy 360 ± 2 kJ/mol

C[CH:1]([PH2:2])/[C:3](O)=[N:4]/CF>>C[CH2:1][PH:2][N:4](CF)[C:3]O
broken C1–C3, P2–H5; formed C1–H5, P2–N4
activation energy 387 ± 2 kJ/mol

---

CN[C:1](C)([OH:2])[CH2:3]C(S)=[NH:4]>>CN[C:1](C)=[O:2].SC(=[CH2:3])[NH2:4]
broken C1–C3, O2–H5; formed N4–H5
activation energy 143 ± 3 kJ/mol

C[NH:1][C:2](C)(CC(=N)S)[OH:3]>>C[C:2](CC(=N)S)=[O:3].C[NH2:1]
broken N1–C2, O3–H4; formed N1–H4
activation energy 163 ± 3 kJ/mol

CNC(C)(O)C[C:1](=[NH:2])[SH:3]>>CNC(C)(O)C[C:1]#[N:2].[SH2:3]
broken C1–S3, N2–H4; formed S3–H4
activation energy 223 ± 3 kJ/mol

CNC(C)(O)CC(=[NH:1])[SH:2]>>CNC(C)(O)CC([NH2:1])=[S:2]
broken S2–H3; formed N1–H3
activation energy 232 ± 3 kJ/mol

CNC(C)(O)[CH2:1]C(S)=[NH:2]>>CNC(C)(O)/[CH:1]=C(\S)[NH2:2]
broken C1–H3; formed N2–H3
activation energy 280 ± 3 kJ/mol

CNC(C)(O)[CH2:1][C:2](=N)[SH:3]>>CNC(C)(O)[CH3:1].N=[C:2]=[S:3]
broken C1–C2, S3–H4; formed C1–H4
activation energy 351 ± 3 kJ/mol

---

CN1CCCC(=[CH2:1])C1=[S:2]>>CN1CCCC2=C1[S:2][CH2:1]2
formed C1–S2
activation energy 170 ± 3 kJ/mol

CN1C(=S)C(=[CH2:1])CC[CH2:2]1>>C[N+]1=[CH:2]CCC([CH3:1])=C1[S-]
broken C2–H3; formed C1–H3
activation energy 282 ± 3 kJ/mol

C=C1C[CH2:1][CH2:2][N:3](C)C1=[S:4]>>C=C(C[CH:1]=[CH2:2])/C(=[N:3]/C)[SH:4]
broken C1–H5, C2–N3; formed S4–H5
activation energy 318 ± 3 kJ/mol

C=C1CC[CH2:1][N:2](C)[C:3]1=S>>C=C(CC/[CH:1]=[N:2]/C)[CH:3]=S
broken C1–H4, N2–C3; formed C3–H4
activation energy 353 ± 3 kJ/mol

C=C1C[CH2:1][CH2:2][N:3](C)C1=S>>C=C(C[CH:1]=[CH2:2])C(=S)[NH:3]C
broken C1–H4, C2–N3; formed N3–H4
activation energy 379 ± 3 kJ/mol

---

Cl[C@@H]1CO[C@:2]([OH:1])([F:3])S1>>ClC1CO[C:2](=[O:1])S1.[FH:3]
broken O1–H4, C2–F3; formed F3–H4
activation energy 133 ± 2 kJ/mol

F[C@:2]1([OH:1])S[C@H](Cl)C[O:3]1>>F[C:2](SC(Cl)C[OH:3])=[O:1]
broken O1–H4, C2–O3; formed O3–H4
activation energy 184 ± 2 kJ/mol

F[C@@:2]1([OH:1])OC[C@@H](Cl)[S:3]1>>F[C:2](OCC(Cl)[SH:3])=[O:1]
broken O1–H4, C2–S3; formed S3–H4
activation energy 186 ± 2 kJ/mol

O[C@]1(F)O[CH2:1][C@@H:2]([Cl:3])S1>>OC1(F)O[CH:1]=[CH:2]S1.[ClH:3]
broken C1–H4, C2–Cl3; formed Cl3–H4
activation energy 211 ± 2 kJ/mol

O[C@@:1]1([F:2])S[C@H](Cl)[CH2:4][O:3]1>>O[C:1](SC(Cl)[CH2:4][F:2])=[O:3]
broken C1–F2, O3–C4; formed F2–C4
activation energy 331 ± 2 kJ/mol

---

C/[C:3](C[CH:2]=[CH2:1])=[CH:4]\Br>>C[C@:3]12C[C@H:2]1[CH2:1][C@H:4]2Br
formed C1–C4, C2–C3
activation energy 236 ± 2 kJ/mol

Br/[CH:4]=C(/C[CH:2]=[CH2:1])[CH3:3]>>Br[CH:4]1C(=[CH2:3])C[CH2:2][CH2:1]1
broken C3–H5; formed C1–C4, C2–H5
activation energy 285 ± 9 kJ/mol

---

F[C:1]1=N[CH2:2]SC1.NC(F)(Cl)[N:4]=[CH2:3]>>N[C@@](F)(Cl)[NH:4][CH2:3][C@:1]1(F)CS[CH:2]=N1
broken C2–H5; formed C1–C3, H5–N4
activation energy 155 ± 4 kJ/mol

C1N=[C:2]([F:1])CS1.C=NC(F)(Cl)[NH2:3]>>C=NC(F)(Cl)[NH:3][C:2]1=NCSC1.[FH:1]
broken F1–C2, N3–H4; formed F1–H4, C2–N3
activation energy 173 ± 4 kJ/mol